Lowest calculated barriers found (gas phase, electronic energies; reactants and products apart; closed-shell steps only; from a machine-learned potential)

reaction, barrier, reaction energy (kcal/mol)
CCCC#CC(C)(S)CC >> CCC/C=C1/SC1(C)CC  59.1 ± 0.7  -10.8 ± 0.7
CCCC#CC(C)(S)CC >> CCC=C=C=C(C)CC.S  63.8 ± 0.8  25.4 ± 0.7
CCCC#CC(C)(S)CC >> CCCC1CCC2(C)[SH+][C-]12  73.7 ± 0.7  28.5 ± 0.7
CCCC#CC(C)(S)CC >> CC.CCCC#CC(C)=S  78.7 ± 0.7  16.8 ± 0.7
CCCC#CC(C)(S)CC >> CCCC#C[C@@H](C)[C@@H](C)S  86.9 ± 0.7  -1.3 ± 0.7
CP1SC1N.C[C@@]1(O)C[C@H]1P >> CC1(O)CP2(C)(SC2N)C1P  59.4 ± 2.2  -7.8 ± 0.8